Addition, calculated reaction energy and barrier (electronic energies, gas phase; relative to separate molecules; closed-shell steps only)

(reaction energy, barrier; kcal/mol)
- CS.O=C(F)C[N+](=O)[O-] → CS[N+]([O-])(O)CC(=O)F: +13.5 ± 0.7, 38.6 ± 0.6
- C=P.CC(C)CC(=O)F → CC(C)/C=C(\F)OCP: +11.8 ± 0.6, 40.5 ± 0.6
- C=P(C)(C)C.CC(=O)CC(=O)F → C=C(CC(=O)F)OP(C)(C)(C)C: -17.2 ± 0.8, 6.0 ± 0.8
- C=COC.CC(=O)OCC(=O)F → C=C(OCC(=O)F)OC(C)OC: +10.2 ± 0.8, 43.8 ± 0.8
- Br.NC(=O)CC(=O)F → NC(=O)CC(O)(F)Br: -3.3 ± 0.6, 36.0 ± 0.6
- C=P.O=C(F)CS → CPO/C(F)=C/S: -12.4 ± 0.5, 27.0 ± 0.5
- COO.O=C(F)Cc1ccccc1 → COOC(O)(F)Cc1ccccc1: -11.1 ± 0.9, 36.2 ± 0.9
- NO.O=C(F)CCl → NOC(O)(F)CCl: -12.0 ± 0.5, 31.9 ± 0.5
- C[C@@]1(Cl)N[C@H]1Cl.N=C=NC=O → C[C@@]1(Cl)N[C@]1(Cl)C(=N)NC=O: -32.4 ± 0.8, 69.2 ± 0.8
- C=C/C=C/OC.O=C(F)CCF → C/C=C\C(OC)O/C(F)=C\CF: +9.4 ± 0.8, 44.8 ± 0.8
- C#N.O=C(F)Cc1cccs1 → N=CO/C(F)=C/c1cccs1: +13.2 ± 0.8, 42.9 ± 0.8
- CN.O=C(O)CC(=O)F → CNC(O)(F)CC(=O)O: -11.2 ± 0.6, 26.5 ± 0.7
- O=C(F)Cc1ccc(Cl)cc1.c1ccoc1 → O=C(F)C[C@H]1C=C[C@](Cl)(c2ccco2)C=C1: +8.2 ± 1.1, 60.0 ± 1.2
- CCO.O=CCC(=O)F → CCOC(O)(F)CC=O: -9.6 ± 0.6, 32.6 ± 0.6
- CNC.O=C(O)CC(=O)F → CN(C)C(O)(F)CC(=O)O: -13.4 ± 0.7, 24.2 ± 0.7
- CCCC(=O)F.c1ccoc1 → CC/C=C(\F)OC1CC=CO1: +21.4 ± 0.8, 52.7 ± 0.8
- F.O=C(F)Cc1cccs1 → O=C(F)CC1(F)CC=CS1: +6.3 ± 0.7, 53.5 ± 0.7
- Br.COCCC(=O)F → COCCC(O)(F)Br: -1.6 ± 0.6, 28.8 ± 0.6
- O.O=C(F)Cc1ccccc1 → OC(O)(F)Cc1ccccc1: -7.5 ± 0.8, 39.1 ± 0.8
- CS.O=C(F)CBr → OC(F)(CS)CBr: -12.6 ± 0.5, 76.2 ± 0.5
- C/C(N)=C\C=N.CCSC1=CS1 → CCSC1(N/C(C)=C/C=N)CS1: -45.1 ± 0.8, 27.9 ± 2.2
- C=COC.CC(=O)F → C=C(F)OC(C)OC: +6.2 ± 0.6, 41.3 ± 0.6
- CC(=O)O.N#CCCC(=O)F → CC(=O)OC(=N)CCC(=O)F: -2.4 ± 0.8, 23.3 ± 0.8
- NO.O=C(F)CCCl → ONC(O)(F)CCCl: -9.3 ± 0.6, 32.7 ± 0.6
- C=CO.N#CCCC(=O)F → N#CCCC(O)(F)CC=O: -17.7 ± 0.7, 19.7 ± 0.7